Substituent effects on [R]C=[O+][O-] ([1,3] hydrogen shift), calculated (gas phase, no zero-point energy; lowest routes found; machine-learned potential)

R = trifluoromethoxy: [O-]/[O+]=C/OC(F)(F)F → OO[C]OC(F)(F)F

barrier, kJ/mol
[O-]/[O+]=C/F → OO[C]F: 100 ± 1
[O-]/[O+]=C/Oc1ccccc1 → OO[C]Oc1ccccc1: 101 ± 2
CC(=O)O/C=[O+]/[O-] → CC(=O)O[C]OO: 101 ± 1
CO/C=[O+]/[O-] → CO[C]OO: 102 ± 1
[O-]/[O+]=C/OC(F)(F)F → OO[C]OC(F)(F)F: 102 ± 2
[O-]/[O+]=C/O → O[C]OO: 102 ± 1
[O-]/[O+]=C/Br → OO[C]Br: 109 ± 1
[O-]/[O+]=C/Cl → OO[C]Cl: 110 ± 1